Easiest reactions found, calculated (gas phase, no zero-point energy; from a machine-learned potential, ±0.6 kcal/mol)

Reactions of C=N[C@H]1[C@H]2C=C(C)[C@@H]1O2
- CC1=CO[C@H]2C=NC[C@@H]12: Ea = 23.0 kcal/mol   energy change -49.7 kcal/mol
- C[C@@]12C=CO[C@@H]1C=NC2: Ea = 24.8 kcal/mol   energy change -48.8 kcal/mol
- C=N[C@H]1C=C[C@]2(C)O[C@H]12: Ea = 31.2 kcal/mol   energy change -21.2 kcal/mol